Isomers by computed energy, kcal/mol (gas phase, electronic energies; best shapes found; from a machine-learned potential)

CCSC=S < C[C@@H]1S[C@H]1S < CC=C(S)S < CC(S)C=S < SC1CCS1 < C=CC(S)S
0.0, 2.3 ± 0.3, 3.0 ± 0.3, 3.3 ± 0.4, 3.9 ± 0.4, 8.4 ± 0.4

N=C[C@@]12CO[C@@H]1C(=O)S2 < N=CC1=[S+]C([O-])=COC1 < N=CC1(S)COC1=C=O < N=CC12COC1=C(O)S2
0.0, 19.2 ± 2.1, 27.5 ± 0.6, 48.5 ± 0.6

CC1OCC(C)(C)S1 < CC1(C)COCCS1 < CC(C)(CO)CC=S < C=CSC(C)(C)CO
0.0, 2.0 ± 0.6, 13.4 ± 0.6, 14.2 ± 0.6

CCCC1=C(C)OC(O)C1 < CCCC(/C=C/O)C(C)=O < C=C(O)C(/C=C/O)CCC < CC[C@@H]1O[C@H](C)[C@@H]1/C=C/O
0.0, 7.7 ± 0.4, 20.2 ± 0.4, 27.6 ± 0.4

C[C@H]1OC[C@H](CF)[C@H]1S < C[C@@H](O)[C@@H]1S[C@@]1(C)CF < C=C(CF)[C@@H](S)[C@@H](C)O < C[C@H]1O[C@@](C)(CF)[C@H]1S
0.0, 0.6 ± 0.6, 6.7 ± 0.6, 10.3 ± 0.6

CCSC1C=CNC1 < C#CC(CN)SCC < CC[S+]1[C-]2CNCC21
0.0, 27.9 ± 0.6, 55.8 ± 0.6